Computed activation energies (gas phase, electronic energies; relative to separate molecules; closed-shell steps only; machine-learned potential)

CC[C:1]1([NH2:2])NNC2(CC2)[O:3]1>>CC[C:1](NNC1([OH:3])CC1)=[NH:2]
broken C1-O3, N2-H4; formed O3-H4
Ea = 45.3 ± 0.7 kcal/mol

CC[C:1]1([NH2:2])OC2(CC2)N[NH:3]1>>CC[C:1]1=[N:3]NC2(CC2)O1.[NH3:2]
broken C1-N2, N3-H4; formed N2-H4
Ea = 61.2 ± 0.7 kcal/mol

CCC1(N)NN[C:1]2([CH2:2][CH2:3]2)[O:4]1>>CCC1(N)NN[C:1](=[CH2:2])[CH2:3][O:4]1
broken C1-O4, C2-C3; formed C3-O4
Ea = 70.5 ± 2.1 kcal/mol

C[CH2:1][C:2]1([NH2:3])NNC2(CC2)O1>>C1CC12NN[C:2](=[NH:3])O2.C[CH3:1]
broken C1-C2, N3-H4; formed C1-H4
Ea = 100.5 ± 0.7 kcal/mol

---

C[C@@:1]1([F:2])C(=S)[Si@H:4](F)[CH2:3]1>>C[C:1](C(=S)[SiH:4](F)[F:2])=[CH2:3]
broken C1-F2, C3-Si4; formed F2-Si4
Ea = 33.5 ± 0.6 kcal/mol

C[C@@:1]1([F:2])C(=S)[Si@H](F)[CH2:3]1>>C[C:1]1=[CH:3][SiH](F)C1=S.[FH:2]
broken C1-F2, C3-H4; formed F2-H4
Ea = 52.3 ± 0.6 kcal/mol

F[Si@@H]1C[C@:2]([CH3:1])([F:3])C1=S>>F[SiH]1C[C:2](=[CH2:1])C1=S.[FH:3]
broken C1-H4, C2-F3; formed F3-H4
Ea = 57.5 ± 0.6 kcal/mol

---

CS(=O)(C=[C:1]=O)=[O:2].[SiH4:3]>>CS(=O)(=C[CH:1]=O)[O:2][SiH3:3]
broken Si3-H4; formed C1-H4, O2-Si3
Ea = 17.9 ± 0.6 kcal/mol

CS(=O)(=O)[CH:1]=[C:2]=O.[SiH4:3]>>CS(=O)(=O)[CH:1]([CH:2]=O)[SiH3:3]
broken Si3-H4; formed C1-Si3, C2-H4
Ea = 30.7 ± 0.6 kcal/mol

---

CO[CH:4]=[CH2:3].O=[C:1]=CC=[CH2:2]>>CO[CH:4]1[CH2:2]C=C[C:1](=O)[CH2:3]1
formed C1-C3, C2-C4
Ea = 23.0 ± 0.4 kcal/mol

CO[CH:4]=[CH2:3].O=[C:1]=CC=[CH2:2]>>CO[CH:4]1[C:1](=O)C=C[CH2:2][CH2:3]1
formed C1-C4, C2-C3
Ea = 25.6 ± 0.4 kcal/mol

CO[CH:4]=[CH2:3].O=C=[CH:1]C=[CH2:2]>>CO[CH:4]([CH2:2]C=[C:1]=C=O)[CH3:3]
broken C1-H5; formed C2-C4, H5-C3
Ea = 41.7 ± 0.5 kcal/mol

C=CO[CH3:3].O=[C:1]=CC=[CH2:2]>>C=CO[CH2:3][C:1](=O)/C=C\[CH3:2]
broken C3-H4; formed C1-C3, C2-H4
Ea = 59.5 ± 0.4 kcal/mol

---

C1CN2[C@@H]1C[C@H:2]([OH:1])[S:3]2>>C1CN([SH:3])C1C[CH:2]=[O:1]
broken O1-H4, C2-S3; formed S3-H4
Ea = 45.0 ± 0.6 kcal/mol

O[C@H]1C[C@@H]2C[CH2:1][N:2]2[S:3]1>>O[C@@H](C[C@@H]1C[CH:1]=[N:2]1)[SH:3]
broken C1-H4, N2-S3; formed S3-H4
Ea = 66.7 ± 2.1 kcal/mol

C1CN2S[C@@H:2]([OH:1])[CH2:3][C@H]12>>C1CN2S[CH:2]=[CH:3]C12.[OH2:1]
broken O1-C2, C3-H4; formed O1-H4
Ea = 68.5 ± 0.6 kcal/mol

O[C@H:1]1[CH2:2][C@@H]2CCN2[S:3]1>>O/[CH:1]=[CH:2]/C1CCN1[SH:3]
broken C1-S3, C2-H4; formed S3-H4
Ea = 69.4 ± 0.6 kcal/mol

---

CC(C[OH:2])[OH2+:1]>>CC(C[OH2+:2])[OH:1]
broken O1-H3; formed O2-H3
Ea = 2.8 ± 0.2 kcal/mol

C[CH:1](C[OH:3])[OH2+:2]>>C[CH:1]1C[OH+:3]1.[OH2:2]
broken C1-O2; formed C1-O3
Ea = 23.5 ± 0.2 kcal/mol

C[CH:1]([OH2+:2])[CH2:3]O>>C[CH2:1][CH:3]=[OH+].[OH2:2]
broken C1-O2, C3-H4; formed C1-H4
Ea = 23.7 ± 0.2 kcal/mol

---

CN(C)/[CH:1]=[CH:2]/[N+](=O)[O-].C[BH:3]C>>CN(C)[CH2:1][CH:2]([N+](=O)[O-])[B:3](C)C
broken B3-H4; formed C1-H4, C2-B3
Ea = -0.8 ± 0.8 kcal/mol

CN(C)/[CH:1]=C/[N+](=[O:2])[O-:3].C[BH:4]C>>CN(C)[CH:1]1C=[N+]([O:2][BH-:4](C)C)[O:3]1
formed C1-O3, O2-B4
Ea = 20.6 ± 0.8 kcal/mol

CN(C)/[CH:1]=C/[N+](=O)[O-:2].C[BH:3]C>>CN(C)/[C:1](=C/[N+](=O)[OH:2])[BH-:3](C)C
broken C1-H4; formed C1-B3, O2-H4
Ea = 34.5 ± 0.8 kcal/mol

CB[CH3:3].CN(C)/[CH:1]=C/[N+]([O-])=[O:2]>>CB[CH2:3][CH:1](/C=[N+](/[O-])[OH:2])N(C)C
broken C3-H4; formed C1-C3, O2-H4
Ea = 38.5 ± 0.8 kcal/mol

---

CN(C)/[CH:2]=[CH:1]\Br.CN(C)[CH3:3]>>CN(C)[CH:2]([CH2:1]Br)[CH2:3]N(C)C
broken C3-H4; formed C1-H4, C2-C3
Ea = 79.0 ± 0.7 kcal/mol